Computed reactions, easiest found (gas phase, no zero-point energy; products apart; machine-learned potential)

product, reaction energy, barrier (kJ/mol)

# C/C(O)=C(/Cl)C1CN1
C=[NH+][CH-]/C(Cl)=C(\C)O	67 ± 2	182 ± 2  (ring opening)
C=C(O)/C(Cl)=C\CN	-22 ± 2	197 ± 9
CC(O)/C(Cl)=C\C=N	-49 ± 2	218 ± 9
C=C(O)/C(Cl)=C/NC	-41 ± 2	292 ± 2
CC(O)=C=C1CN1.Cl	178 ± 2	305 ± 2  (loss of hydrogen chloride)
C=NC/C(Cl)=C(\C)O	-35 ± 2	308 ± 2
C=C=C(Cl)C1CN1.O	146 ± 2	371 ± 2  (loss of water)